[1,2] hydrogen shift: 6 computed examples (electronic energies, gas phase; closed-shell steps only; ±0.6 kcal/mol)

barrier in kcal/mol
- CS/C(N)=N/O → CSC(=[NH2+])N[O-]: 53.9
- CC1=C[C@@H](F)[C@]2(C)SNN=C12 → CC1=C[C@@H](F)[C@]2(C)SN=[NH+][C-]12: 57.4
- O=NC1=C(CBr)CNN1 → [O-]/N=C1\N[NH+]=CC1CBr: 58.4
- N#CC1=CSC=CS1 → N#CC1=CSC[C]S1: 65.3
- C[C@@H]1CCN[C@@H]1Cl → CC1CC[NH2+][C-]1Cl: 80.1
- COC1(C)CC=NNC1 → COC1(C)C[C]NNC1: 81.6